Lowest calculated barriers found (electronic energies, gas phase; products apart; from a machine-learned potential, ±2 kJ/mol)

CC[C@@H](CO)[C@@H](F)S
- CCC(C=S)CO.F: reaction energy 45 kJ/mol; barrier 191 kJ/mol  (loss of hydrogen fluoride)
- CC/C(=C/S)CO.F: reaction energy 48 kJ/mol; barrier 252 kJ/mol  (loss of hydrogen fluoride)
- CC[C@H]1CS[C@@H]1F.O: reaction energy 29 kJ/mol; barrier 264 kJ/mol  (loss of water)
- CC/C(=C\F)CO.S: reaction energy 84 kJ/mol; barrier 291 kJ/mol  (loss of hydrogen sulfide)
- C=C(CC)C(F)S.O: reaction energy 46 kJ/mol; barrier 299 kJ/mol  (loss of water)
- CCC(CO)C(F)=S.[H][H]: reaction energy 115 kJ/mol; barrier 358 kJ/mol  (loss of hydrogen)
- C=O.CCCC(F)S: reaction energy 76 kJ/mol; barrier 395 kJ/mol  (loss of formaldehyde)

---

C=C(CN)CC=S
- N/C=C1\CCSC1: reaction energy -88 kJ/mol; barrier 191 kJ/mol
- NCC1C=CSC1: reaction energy -79 kJ/mol; barrier 238 kJ/mol
- C#CCN.C=CS: reaction energy 163 kJ/mol; barrier 264 kJ/mol
- C=CCC=S.C=N: reaction energy 101 kJ/mol; barrier 449 kJ/mol